Calculated reaction energies (gas phase, no zero-point energy; reactants and products apart)

product, reaction energy (kcal/mol)

Start: CCCON=C=C=O
CCC=O.N#CC=O	-49.9 ± 0.6
C=CC.O=C=CN=O	6.3 ± 0.6  (loss of propene)

Start: C=C(F)C(C)=O.C=NCC1NO1
CC(=O)[C@](C)(F)C/N=C/[C@H]1NO1	-28.4 ± 0.8  (addition)
C=C(F)[C@H](C)OC/N=C/[C@H]1NO1	-4.7 ± 0.8  (addition)

Start: CC(C)SC(S)S
CC(C)S.S=CS	14.2 ± 0.5
CC(C)SC=S.S	11.2 ± 0.5  (loss of hydrogen sulfide)
CC(C)S[CH-][SH+]S	38.2 ± 0.5  ([1,2] shift of a group)
CCCSC(S)S	2.6 ± 0.5

Start: CC[C@H](Cl)N1C[C@]1(F)P
C=[N+]([C-](F)P)C(Cl)CC	27.8 ± 0.6  (ring opening)
CCC(Cl)NCC(F)=P	-12.4 ± 0.6
CCC(Cl)N1CC1=P.F	13.6 ± 0.6  (loss of hydrogen fluoride)
CCC(Cl)N1C=C1P.F	46.6 ± 0.6  (loss of hydrogen fluoride)
CC/C=N\C(F)(P)CCl	-12.5 ± 0.6

Start: N=CC1(O)CNCC=N1
N[C@H]1O[C@@]12CNCC=N2	12.2 ± 0.6
N=CCNCC(=O)C=N	10.3 ± 0.6
C=NCC/N=C(\O)C=N	5.2 ± 0.6
N=CC1(O)C[NH2+]C=C[N-]1	25.5 ± 0.6  ([1,2] hydrogen shift)
N[C@H]1N2CC=N[C@@]1(O)C2	12.6 ± 0.6
C=NCC/N=C(/O)C=N	10.5 ± 0.6
CNC/C=N\C(=O)C=N	7.5 ± 0.6

Start: O=C1N=COCC1(F)Br
C=C(F)Br.O=C=NC=O	12.9 ± 0.6  (retro-[4+2] cycloaddition)
O=C1N=COC1(F)CBr	-7.7 ± 0.6
F.O=c1ncocc1Br	2.3 ± 0.6  (loss of hydrogen fluoride)
[C-]#[N+]C(=O)C(F)(Br)CO	25.8 ± 0.7
C=NC(=O)C(F)(Br)C=O	19.3 ± 0.7

Start: CNCF
C=NC.F	14.7 ± 0.3  (loss of hydrogen fluoride)
C=N.CF	24.7 ± 0.3  (loss of fluoromethane)
C=NCF.[H][H]	34.4 ± 0.3  (loss of hydrogen)

Start: C[SiH](C)C(O)C#CNS
C[SiH](C)C(O)C=C=[NH+][S-]	4.0 ± 0.6  ([1,4] hydrogen shift)
C[SiH](C)C(O)C(S)=C=N	-25.1 ± 0.6  ([1,3] shift of a group)
C[SiH](C)C(/C=[NH+]/[S-])=C/O	-32.5 ± 0.6
C[SiH](C)C=C=C=NS.O	2.7 ± 0.6  (loss of water)
C[SiH](C)C=C=C(O)NS	-13.5 ± 0.6  ([1,3] shift of a group)
C[SiH](C)C(/C=N\S)=C/O	-35.6 ± 0.6
C#CNS.C[SiH](C)C=O	23.1 ± 0.6